Computed reactions, easiest found (electronic energies, gas phase; products apart; closed-shell steps only)

{
 "reactant": "B/C=C(\\Cl)C(=C)N(O)CC",
 "reactions_kcal_mol": [
  {
   "product": "BC1CC(N(O)CC)=C1Cl",
   "reaction_energy": 8.9,
   "barrier": 44.6,
   "error": 0.7,
   "type": "ring closure (ring of 4)"
  },
  {
   "product": "[BH2-]=CC(Cl)C(=C)[N+](=O)CC",
   "reaction_energy": 33.5,
   "barrier": 58.7,
   "error": 2.1,
   "type": "[1,4] hydrogen shift"
  }
 ]
}


{
 "reactant": "CS/C(C)=C/CO",
 "reactions_kcal_mol": [
  {
   "product": "C=CC(=C)SC.O",
   "reaction_energy": 9.7,
   "barrier": 62.7,
   "error": 0.6,
   "type": "loss of water"
  },
  {
   "product": "C=CC(C)(O)SC",
   "reaction_energy": -0.8,
   "barrier": 65.3,
   "error": 0.5,
   "type": "[1,3] shift of a group"
  },
  {
   "product": "C=C(C)SC.C=O",
   "reaction_energy": 18.0,
   "barrier": 74.5,
   "error": 2.1,
   "type": "loss of formaldehyde"
  },
  {
   "product": "CS[C@H](C)[C@H]1CO1",
   "reaction_energy": 11.8,
   "barrier": 75.9,
   "error": 0.5
  },
  {
   "product": "C=C([CH-]CO)[SH+]C",
   "reaction_energy": 73.2,
   "barrier": 81.0,
   "error": 0.5,
   "type": "[1,3] hydrogen shift"
  },
  {
   "product": "C=C=C(C)SC.O",
   "reaction_energy": 21.8,
   "barrier": 81.5,
   "error": 0.5,
   "type": "loss of water"
  }
 ]
}


{
 "reactant": "CC(CN)CC(=O)F",
 "reactions_kcal_mol": [
  {
   "product": "CC1CNC(=O)C1.F",
   "reaction_energy": -3.3,
   "barrier": 24.8,
   "error": 0.6,
   "type": "loss of hydrogen fluoride"
  },
  {
   "product": "C[C@H]1CN[C@@](O)(F)C1",
   "reaction_energy": 1.3,
   "barrier": 36.1,
   "error": 0.6
  },
  {
   "product": "CC(C=C=O)CN.F",
   "reaction_energy": 32.8,
   "barrier": 61.0,
   "error": 0.6,
   "type": "loss of hydrogen fluoride"
  },
  {
   "product": "C=C(O)F.C=CCN",
   "reaction_energy": 51.0,
   "barrier": 71.1,
   "error": 0.6
  },
  {
   "product": "C=C(C)CC(=O)F.N",
   "reaction_energy": 14.7,
   "barrier": 74.0,
   "error": 0.6,
   "type": "loss of ammonia"
  },
  {
   "product": "CC(/C=C(/O)F)CN",
   "reaction_energy": 25.4,
   "barrier": 80.8,
   "error": 0.6,
   "type": "[1,3] hydrogen shift"
  }
 ]
}